Easiest reactions found, calculated (electronic energies, gas phase; products apart; machine-learned potential, ±4 kJ/mol)

Start: CC(=O)N1C(=O)CC(=O)NC1=O

| product | reaction energy (kJ/mol) | barrier (kJ/mol) | kind |
|---|---|---|---|
| C=C=O.O=C1CC(O)=NC(=O)N1 | 149 | 178 | loss of ketene |
| C=C=O.O=C1CC(=O)NC(O)=N1 | 169 | 186 | loss of ketene |
| CC(=O)N1C(=O)CC(O)=NC1=O | 55 | 197 | [1,3] hydrogen shift |
| CC(=O)n1c(O)cc(=O)[nH]c1=O | 9 | 204 |  |
| CC(=O)NC(=O)NC(=O)C=C=O | 99 | 297 |  |